Loss of ammonia, calculated (gas phase, no zero-point energy; closed-shell steps only; ±3 kJ/mol)

barrier in kJ/mol
- C=CCOC/C=C/CN → C=C/C=C/OCC=C.N: 321
- CC(C)=CC(C)(N)S → C=C(S)C=C(C)C.N: 308
- CC(C)C(CF)C(C)(C)N → C=C(C)C(CF)C(C)C.N: 327
- BP(N)CC(N)(N)NCC → BP(N)CC(=N)NCC.N: 224
- COC(N)(O)C(C)=O → COC(=O)C(C)=O.N: 150
- CB(C)/C(=C/O)ON → CB(C)C(=O)C=O.N: 95
- CO/C(=C\CCN)CO → C=C/C=C(/CO)OC.N: 274
- C/N=N/[C@@](C)(N)C(=N)[C@H](C)S → C=N/N=C(\C)C(=N)C(C)S.N: 290
- COC(=O)[C@@H](C)[C@H](C)CN → C=C(C)C(C)C(=O)OC.N: 307
- CO[C@@H](CN)[C@H](F)CF → C=C(OC)C(F)CF.N: 297
- NC(CO)OCS → N.O/C=C/OCS: 341
- C=C(C)O/C(CN)=N/N → C=C(C)OC(=C)N=N.N: 209